Partners for C=COC(C)=O: lowest calculated barriers found (gas phase, electronic energies; relative to separate molecules; from a machine-learned potential, ±0.6 kcal/mol)

| partner | products | barrier (kcal/mol) | reaction energy (kcal/mol) |
|---|---|---|---|
| methylborane | C[BH-]1[O+]=C(C)OC1C | 2 | -51 |
| formonitrile oxide | CC(=O)OC1CC=NO1 | 14 | -50 |
| 1,3-butadiene | CC(=O)OC1CC=CCC1 | 26 | -46 |
| dimethylamine | C=COC(C)(O)N(C)C | 32 | 0 |
| cyclopentadiene | CC(=O)OC(C)C1C=CC=C1 | 36 | -27 |
| N,N-dimethylvinylamine | C=COC(=C)OC(C)N(C)C | 37 | 11 |